Loss of fluoromethane, calculated barrier and reaction energy (gas phase, no zero-point energy; products apart; closed-shell steps only; ±0.02 eV)

barrier, reaction energy in eV
CBN(C)C(C)(F)Br | CB/N=C(/C)Br.CF | 4.15 | 0.98
COC[Si](C)(F)F | CF.C[Si]1(F)CO1 | 4.56 | 2.50
CC1(CF)SCC=C1F | CF.Cc1sccc1F | 3.29 | 0.27
CNC1(CF)CC1 | CF.CN=C1CC1 | 4.53 | 1.38